Computed reactions, easiest found (gas phase, electronic energies; products apart; closed-shell steps only; machine-learned potential)

From Cc1cc(CO)n(C)c1

| product | barrier (kcal/mol) | reaction energy (kcal/mol) | kind |
|---|---|---|---|
| CC1=CC(CO)=NC1C | 62 ± 1 | 3 ± 1 | [1,5] shift of a group |
| C=O.Cc1ccn(C)c1 | 73 ± 1 | 22 ± 1 | loss of formaldehyde |
| C=C1C=C(CO)N(C)C1 | 94 ± 1 | 22 ± 1 |  |
| C/N=C/C(C)=C\C=C\O | 96 ± 1 | 26 ± 1 |  |

---

From C/C=C(/N)C(=N)C(C)O

| product | barrier (kcal/mol) | reaction energy (kcal/mol) | kind |
|---|---|---|---|
| CC[C@]1(N)O[C@H](C)C1=N | 47 ± 1 | 5 ± 1 |  |
| CC=O.CCC(N)=C=N | 50 ± 1 | 32 ± 1 | loss of acetaldehyde |

---

From N=C([O-])CB(O)O

| product | barrier (kcal/mol) | reaction energy (kcal/mol) | kind |
|---|---|---|---|
| NC(=O)CB([O-])O | 0 ± 1 | -5 ± 1 | [1,5] hydrogen shift |
| N=C(O)C=[B-](O)O | 52 ± 1 | 21 ± 1 | [1,3] hydrogen shift |
| NC(=O)C=[B-](O)O | 53 ± 1 | 3 ± 1 | [1,3] hydrogen shift |

---

From COC(C)(N)COCBr

| product | barrier (kcal/mol) | reaction energy (kcal/mol) | kind |
|---|---|---|---|
| CC(=N)COCBr.CO | 56 ± 1 | 15 ± 1 | loss of methanol |
| C/C(N)=C/OCBr.CO | 57 ± 1 | 20 ± 1 | loss of methanol |
| CO[C@H](Br)[C@@](C)(N)OC | 70 ± 1 | 0 ± 1 |  |
| CO/C(C)=C/OCBr.N | 70 ± 1 | 22 ± 1 | loss of ammonia |
| C=C(COCBr)OC.N | 80 ± 1 | 23 ± 1 | loss of ammonia |
| C.COC(=N)COCBr | 90 ± 2 | 11 ± 1 | loss of methane |

---

From CCCCC(N)(O)P

| product | barrier (kcal/mol) | reaction energy (kcal/mol) | kind |
|---|---|---|---|
| CCCCC(=O)P.N | 40 ± 1 | 6 ± 1 | loss of ammonia |
| CCCCC(N)=O.P | 47 ± 1 | -6 ± 1 |  |
| CCCCC(N)=P.O | 47 ± 1 | 6 ± 1 | loss of water |
| CCCCC(=N)P.O | 48 ± 1 | 10 ± 1 | loss of water |
| CCCCC(=N)O.P | 49 ± 1 | 5 ± 1 |  |
| CCC/C=C(/N)P.O | 56 ± 1 | 12 ± 1 | loss of water |
| CCCC.N=C(O)P | 96 ± 1 | 9 ± 1 |  |

---

From C#C/C(C)=N\[C@@H]1C[C@@H](F)C1

| product | barrier (kcal/mol) | reaction energy (kcal/mol) | kind |
|---|---|---|---|
| C=C=C(C)N=C1CC(F)C1 | 43 ± 1 | -1 ± 1 | [1,5] hydrogen shift |